Computed reactant, transition state and product (gas phase, electronic energies; machine-learned potential, ±2 kJ/mol)

CO[C@@H]1CN[C@H](F)C1 → COC1CC=NC1.F (loss of hydrogen fluoride)

Reactant (Å):
C 0.32 2.55 0.20
O 0.48 1.41 -0.61
C 0.52 0.21 0.13
C 0.94 -0.92 -0.80
N 0.24 -2.07 -0.22
C -1.06 -1.62 0.11
F -1.88 -1.51 -1.05
C -0.85 -0.23 0.68
H 1.12 2.62 0.94
H 0.35 3.41 -0.45
H -0.64 2.53 0.73
H 1.24 0.32 0.95
H 2.02 -1.09 -0.80
H 0.61 -0.68 -1.81
H 0.25 -2.90 -0.79
H -1.59 -2.33 0.75
H -1.64 0.43 0.35
H -0.86 -0.27 1.77

Transition state (Å), 167 kJ/mol above it:
C 0.39 2.61 0.35
O 0.58 1.51 -0.53
C 0.55 0.28 0.14
C 0.92 -0.82 -0.85
N 0.15 -1.96 -0.36
C -0.85 -1.60 0.38
F -1.93 -2.67 -1.25
C -0.83 -0.15 0.67
H 1.16 2.61 1.14
H 0.48 3.51 -0.24
H -0.60 2.58 0.82
H 1.27 0.30 0.97
H 1.98 -1.05 -0.88
H 0.57 -0.56 -1.85
H -0.09 -2.78 -0.93
H -1.55 -2.34 0.73
H -1.62 0.30 0.06
H -1.02 0.09 1.71

Product (Å), at -3 kJ/mol:
C 0.35 2.73 0.35
O 0.44 1.62 -0.52
C 0.46 0.40 0.18
C 0.75 -0.73 -0.83
N -0.19 -1.81 -0.53
C -1.05 -1.41 0.32
F -0.22 -4.25 -1.50
C -0.89 0.00 0.80
H 1.17 2.73 1.08
H 0.41 3.62 -0.26
H -0.60 2.74 0.90
H 1.24 0.44 0.95
H 1.77 -1.11 -0.77
H 0.57 -0.37 -1.84
H -0.19 -3.36 -1.18
H -1.85 -2.07 0.64
H -1.69 0.63 0.41
H -0.91 0.07 1.89

Changing bonds at start, saddle and product (Å; atoms numbered as listed): N5–H15 1.01, 1.03, 1.68; C6–F7 1.42, 2.23, 3.48; F7–H15 2.55, 1.87, 0.95